Computed reactant, transition state and product (gas phase, no zero-point energy; ±3 kJ/mol)

C=N[C@@](C)(O)[C@](C)(O)F → C=NC(C)(O)C(C)=O.F (loss of hydrogen fluoride)

Reactant (Å):
C -0.093 2.620 0.207
N -0.091 1.585 -0.524
C 0.255 0.302 0.080
C 1.456 -0.246 -0.674
O 0.511 0.350 1.465
C -1.001 -0.580 -0.116
C -0.858 -2.005 0.343
O -1.397 -0.565 -1.433
F -1.993 0.013 0.661
H 0.153 2.592 1.266
H -0.364 3.567 -0.245
H 1.225 -0.362 -1.729
H 2.283 0.458 -0.580
H 1.755 -1.206 -0.261
H 1.453 0.483 1.592
H -0.555 -2.031 1.385
H -0.130 -2.529 -0.270
H -1.823 -2.490 0.229
H -1.305 0.348 -1.736

Transition state (Å), 200 kJ/mol above it:
C -0.027 2.541 0.244
N 0.153 1.596 -0.581
C 0.412 0.271 -0.045
C 1.597 -0.301 -0.822
O 0.640 0.204 1.345
C -0.785 -0.636 -0.340
C -0.934 -1.880 0.463
O -1.332 -0.556 -1.503
F -2.216 0.377 0.265
H -0.016 2.405 1.324
H -0.217 3.531 -0.154
H 1.371 -0.307 -1.885
H 2.457 0.348 -0.657
H 1.835 -1.306 -0.481
H 1.535 0.508 1.512
H -0.810 -1.689 1.521
H -0.152 -2.571 0.137
H -1.901 -2.320 0.242
H -2.129 0.089 -0.926

Product (Å), at +24 kJ/mol:
C -0.063 2.339 0.639
N -0.025 1.457 -0.269
C 0.422 0.124 0.063
C 1.518 -0.253 -0.927
O 0.856 -0.071 1.396
C -0.771 -0.833 -0.131
C -0.689 -2.170 0.543
O -1.718 -0.518 -0.817
F -2.766 1.864 -1.627
H 0.226 2.146 1.672
H -0.415 3.328 0.371
H 1.157 -0.135 -1.945
H 2.364 0.422 -0.788
H 1.850 -1.277 -0.767
H 1.772 0.211 1.460
H -0.820 -2.029 1.615
H 0.292 -2.620 0.403
H -1.470 -2.813 0.153
H -2.240 1.133 -1.385

Bond lengths, start to saddle to product (Å; atoms in order): C6-F9 1.39, 1.86, 3.67; O8-H19 0.97, 1.18, 1.82; F9-H19 2.52, 1.23, 0.93